Easiest reactions found, calculated (gas phase, electronic energies; reactants and products apart; ±2 kJ/mol)

From CCO.O=C(F)CCl
  CCOC(=O)CCl.F   Ea = 117 kJ/mol, ΔE = -47 kJ/mol
  CCOC(O)(F)CCl   Ea = 138 kJ/mol, ΔE = -48 kJ/mol
  CCO.O/C(F)=C/Cl   Ea = 207 kJ/mol, ΔE = 98 kJ/mol
  CC(O)C(=O)CCl.F   Ea = 265 kJ/mol, ΔE = -14 kJ/mol

From CSCC(=O)F.N
  CSCC(N)=O.F   Ea = 111 kJ/mol, ΔE = -38 kJ/mol
  CSCC(N)(O)F   Ea = 134 kJ/mol, ΔE = -35 kJ/mol